Isomers, calculated energies in kcal/mol (gas phase, no zero-point energy; best shapes found; from a machine-learned potential, ±0.6 kcal/mol)

| isomer | energy |
|---|---|
| CC(=C=N)OCF | 0.0 |
| C=C([C]N)OCF | 20.1 |
| NC1=C(OCF)C1 | 24.4 |

| isomer | energy |
|---|---|
| C=C1[C@@H](C)C(=O)O[C@@H](C)[C@@H]1C | 0.0 |
| C=C(CC)[C@H]1CC(=O)O[C@H]1C | 0.4 |
| C=C1[C@H](C(C)=O)C[C@@H](O)[C@@H]1C | 10.6 |
| C=C1[C@H]2C[C@](O)(O[C@H]2C)[C@@H]1C | 12.1 |
| C=CO[C@@]1(O)CC=C(C)[C@H]1C | 23.6 |

| isomer | energy |
|---|---|
| COC(Cl)C1=CNCS1 | 0.0 |
| C=N/C=C(\S)C(Cl)OC | 10.8 |
| C/N=C\C(=S)C(Cl)OC | 16.2 |
| CO[C@H](Cl)[C@@]1(S)C=NC1 | 18.2 |

| isomer | energy |
|---|---|
| NC1=C[C@H]2C[C@H]2CC1 | 0.0 |
| C=CC/C=C/C(=C)N | 12.2 |
| C=C(N)/C=C/C1CC1 | 16.4 |
| C=C[C@H]1C[C@@H]1C(=C)N | 20.3 |
| C=CCCC1CC1=N | 34.0 |

| isomer | energy |
|---|---|
| C=C(C)C(C=N)NC=N | 0.0 |
| C=C(C)C1CNNC=N1 | 15.2 |
| C=C(C)[C-]1C[NH2+]NC=N1 | 74.5 |

| isomer | energy |
|---|---|
| CCC1(N)COP(C)NS1 | 0.0 |
| C[C@H]1P(C)OC[C@]1(N)SN | 8.9 |
| CCP(C)OCC(=N)SN | 18.0 |